Loss of acetaldehyde, calculated (gas phase, electronic energies; products apart; closed-shell steps only; machine-learned potential, ±0.6 kcal/mol)

(barrier, reaction energy; kcal/mol)
CN[C@](S)(O[C@@H](C)O)SN=O>>CC=O.CNC(O)(S)SN=O  51  13
CC(S)O[SiH3]>>CC=O.[SiH3]S  41  19
C=CC[C@](C)(S)[C@@H](C)O>>C=CCC(C)S.CC=O  94  15
C/C(=C(/Cl)[C@H](C)O)[C@H](C)O>>C/C=C(/Cl)C(C)O.CC=O  89  15
CO/C(Br)=C(/C(=O)O)C(C)O>>CC=O.COC(Br)=C=C(O)O  53  52
CC(=O)C(C)(C#N)CCl>>C=C(C#N)CCl.CC=O  79  29
C=COC(N)(O)CS>>CC=O.N=C(O)CS  30  -1
BN(C)C(C)O>>BNC.CC=O  61  12
C/C(=C(/Cl)[C@H](C)O)[C@H](C)O>>C/C(=C/Cl)C(C)O.CC=O  85  15
C=COC(C)=C=NCC>>C=C=C=NCC.CC=O  56  15
CC[C@H](NC)[C@@H](C)O>>CC=O.CCCNC  93  16
C[C@H](O)[C@H](O)C(O)O>>CC=O.OCC(O)O  101  19